Computed reactions and barriers (gas phase, electronic energies; products apart)

reactant: C(=[S:1])[CH2:2][CH:3]1CCS[NH:4]1
product: C([SH:1])=[CH2:2].C1C[CH:3]=[N:4]S1
bonds: broken C2–C3, N4–H5; formed S1–H5
barrier: 34.7 ± 0.6 kcal/mol
reaction energy: 15.2 ± 0.6 kcal/mol

reactant: S=[CH:1]CC1CCS[NH:2]1
product: [S-][CH2:1]CC1CC[S+]=[N:2]1
bonds: broken N2–H3; formed C1–H3
barrier: 41.5 ± 2.1 kcal/mol
reaction energy: 32.7 ± 2.1 kcal/mol

reactant: S=CC[CH:1]1N[S:4][CH2:3][CH2:2]1
product: S=CC/[CH:1]=[NH+]\[S-:4].[CH2:2]=[CH2:3]
bonds: broken C1–C2, C3–S4
barrier: 49.1 ± 0.6 kcal/mol
reaction energy: 41.4 ± 0.6 kcal/mol

reactant: C(=[S:1])[CH2:2]C1CCSN1
product: C(/[SH:1])=[CH:2]\C1CCSN1
bonds: broken C2–H3; formed S1–H3
barrier: 61.4 ± 0.6 kcal/mol
reaction energy: 1.2 ± 0.6 kcal/mol